Calculated relative energies of isomers, kcal/mol (electronic energies, gas phase; best shapes found; machine-learned potential, ±0.4 kcal/mol)

isomer,energy
C1=C(C2CO2)OCCC1,0.0
O=CCC/C=C/C1CO1,6.6
C=CO/C(C=C)=C/CO,9.7
C=CO[C@@H](C=C)[C@@H]1CO1,25.7